Isomers by computed energy, kcal/mol (electronic energies, gas phase; best shapes found; ±0.6 kcal/mol)

| isomer | energy |
|---|---|
| CCC(C)(N)/C=N/C=N | 0.0 |
| C[C@H]1[C@H](/N=C\N)[C@]1(C)N | 7.5 |
| CC[C@]1(N)C[C@@H]1/N=C\N | 8.5 |
| CCC(C)([NH3+])/[C-]=N/C=N | 62.8 |

---

| isomer | energy |
|---|---|
| CC#C/C(CC)=P\N | 0.0 |
| CCC#C/C(C)=P\N | 0.7 |
| CCC1=C2C(C)=P12N | 38.8 |

---

| isomer | energy |
|---|---|
| CC(NC=O)C(=O)CO | 0.0 |
| CC(N)C(=O)COC=O | 6.0 |
| C[C@H]1N[C@@H](O)OCC1=O | 10.2 |
| CC(/N=C/O)C(=O)CO | 13.9 |
| C[C@H]1N2[C@@H](O)OC[C@]12O | 27.8 |

---

| isomer | energy |
|---|---|
| CC1SCOC1(C)C | 0.0 |
| CC1(C)CCSCO1 | 1.0 |
| CC(C)=C(C)SCO | 12.5 |
| C=C(C)C(C)SCO | 14.3 |
| COC(C)(C)C(C)=S | 17.5 |

---

| isomer | energy |
|---|---|
| CSC(=C=CBr)C(C)O | 0.0 |
| CC=C=C(O)C(Br)SC | 0.8 |
| CS[C@H](Br)C#C[C@H](C)O | 4.0 |

---

| isomer | energy |
|---|---|
| C=C(C)/C=C(\C)F | 0.0 |
| CC1=CC(C)(F)C1 | 4.9 |
| C=C=CC(C)(C)F | 11.7 |